Loss of carbon dioxide, calculated (electronic energies, gas phase; products apart; closed-shell steps only; ±0.02 eV)

(barrier, reaction energy; eV)
O=C(O)CCNO → CCNO.O=C=O: 3.29, -0.22
C=C(OC=O)C(=O)Cl → C=CC(=O)Cl.O=C=O: 3.59, -0.99
O=C(O)C1=NCC1 → C1=NCC1.O=C=O: 3.36, -0.15
C=NC(N)(C(=O)O)C(=O)F → C=N/C(N)=C(\O)F.O=C=O: 1.48, +0.25
C=NC(N)(C(=O)O)C(=O)F → C/N=C(\N)C(=O)F.O=C=O: 2.27, -0.89
O=C(O)NOCF → NOCF.O=C=O: 1.93, -0.14